Loss of ammonia: 10 computed examples (gas phase, electronic energies; products apart; closed-shell steps only; machine-learned potential, ±2 kJ/mol)

barrier, reaction energy in kJ/mol
C=C(C)NC(N)=O | C=C(C)N=C=O.N | 203 | 84
CCP(OC)C(C)N | C=CP(CC)OC.N | 293 | 64
NC(=O)NCc1ccccc1 | N.O=C=NCc1ccccc1 | 212 | 94
C[C@H](N)/C=C/[C@@H](N)O | CC(N)/C=C/C=O.N | 170 | 24
CC(CCN)/C([SiH3])=C(/O)P | C=CC(C)/C([SiH3])=C(/O)P.N | 313 | 61
NC(=O)NC=O | N.O=C=NC=O | 248 | 132
CCC(N)(CC)O[SiH3] | C/C=C(\CC)O[SiH3].N | 340 | 81
C=CNC(N)=O | C=CN=C=O.N | 207 | 95
C[Si](C)(C)NC(N)=O | C[Si](C)(C)N=C=O.N | 218 | 46
C[C@H](CBr)[C@](C)(N)F | C=C(F)C(C)CBr.N | 329 | 106